Computed reactions, easiest found (gas phase, no zero-point energy; relative to the pair in contact; products in contact; closed-shell steps only; machine-learned potential)

**C=[NH2+].NC/C=C/C=O**
- C=N.[NH3+]C/C=C/C=O: Ea = 4 ± 2 kJ/mol; ΔE -9 ± 2 kJ/mol


**C[Si](C)(C)CN.O=P([O-])(O)O**
- C[Si](C)(CN)CP([O-])(O)(O)O: Ea = 244 ± 3 kJ/mol; ΔE +203 ± 3 kJ/mol


**O=C/C=C\Br.O=[N+]=O**
- O=NO.[O+]#C/C=C\Br: Ea = 140 ± 2 kJ/mol; ΔE -116 ± 2 kJ/mol
- O=[N+]([O-])[C@@H](Br)[C@H]1C=[O+]1: Ea = 142 ± 3 kJ/mol; ΔE +115 ± 2 kJ/mol
- O=[N+](O)OC=C=CBr: Ea = 229 ± 2 kJ/mol; ΔE +180 ± 2 kJ/mol


**CC(=O)[O-].CC/C=C/C=O**
- CCC(/C=C\[O-])OC(C)=O: Ea = 50 ± 2 kJ/mol; ΔE +31 ± 2 kJ/mol
- C/C=C/C=C\[O-].CC(=O)O: Ea = 60 ± 2 kJ/mol; ΔE +40 ± 2 kJ/mol


**C[S-].N#Cc1ccc(CN)cc1**
- CSC1(CN)C=C[C-](C#N)C=C1: Ea = 8 ± 4 kJ/mol; ΔE +1 ± 4 kJ/mol


**O=C/C=C\Cl.[CH2-]C#N**
- CC#N.O=C/C=[C-]\Cl: Ea = 43 ± 2 kJ/mol; ΔE +1 ± 2 kJ/mol
- CC#N.O=[C-]/C=C\Cl: Ea = 96 ± 2 kJ/mol; ΔE +50 ± 3 kJ/mol